[1,5] hydrogen shift, calculated (electronic energies, gas phase; closed-shell steps only)

(barrier, reaction energy; eV)
- N=C/C(CO)=N\O → N/C=C(/CO)N=O: 0.53 ± 0.02, 0.34 ± 0.02
- C=C/C(CS)=[O+]\[BH2-]C → CBO/C(=C\C)CS: 0.65 ± 0.03, -1.88 ± 0.02
- [BH3-]OC(/C=C\C#N)=[O+]\C → BO/C(=C\CC#N)OC: 0.99 ± 0.03, -1.09 ± 0.03
- C=C(C)/C(Cl)=C(\O)CN → CC(C)=C(Cl)C(=O)CN: 1.06 ± 0.03, -0.36 ± 0.03
- N/C(=C/C=O)CF → NC(/C=C\O)=C\F: 1.27 ± 0.02, 0.44 ± 0.02
- C=C(C(=O)[SiH3])/C(C)=N\C(C)C → CC(C)=N/C(C)=C(\C)C(=O)[SiH3]: 1.37 ± 0.03, -0.29 ± 0.03
- N=C=C/N=C\N → N=C/C=N\C=N: 1.53 ± 0.02, -0.18 ± 0.02
- C=N/C(C=C(C)C)=N\N → C=N/C(=C/C(=C)C)NN: 1.59 ± 0.03, 0.58 ± 0.03
- CC1CC(/C=C/O)=C1CO → CC1CC(=C/CO)/C1=C\O: 1.91 ± 0.02, -0.06 ± 0.02
- CC=C=C=C(CO)PC → CCC#C/C(CO)=P/C: 2.17 ± 0.03, -0.33 ± 0.03
- CC1=NCCC(C(N)N)=C1 → CC1=CC(C(N)N)=CCN1: 2.23 ± 0.03, 0.12 ± 0.03
- COC1=CCPC(C)=N1 → C=C1N=C(OC)CCP1: 2.46 ± 0.03, -0.40 ± 0.03
- N#C/N=C\CCl → N=C=N/C=C/Cl: 2.46 ± 0.02, 0.20 ± 0.02
- C=C(O)/N=C(/C)C=N → C=C(C=N)/N=C(\C)O: 2.47 ± 0.03, -0.47 ± 0.02
- OCC=C=C=C(F)CBr → O/C=C/C#CC(F)CBr: 2.69 ± 0.03, -0.61 ± 0.03
- C=C(C)/C(Cl)=C(\O)CN → CC(C)=C(Cl)/C(O)=C/N: 2.73 ± 0.03, -0.15 ± 0.03
- C=C=C=C(CO)C(=C)C → C=C(C)/C(C#CC)=C\O: 2.76 ± 0.02, -0.55 ± 0.02
- CC(=O)C1=C2[C@@H]1[C@@H]2F → CC(O)=C1C2=C1C2F: 2.97 ± 0.09, 1.29 ± 0.03
- CC1CC(/C=C/O)=C1CO → C[C@@H]1C/C(=C/C=O)[C@@H]1CO: 3.37 ± 0.09, -0.35 ± 0.02
- C/N=C1/CCC=CC1=O → C/N=C1/CC=CC=C1O: 3.74 ± 0.03, 0.37 ± 0.03
- C/C(Cl)=C(\O)C#N → C=C(Cl)C(O)=C=N: 4.10 ± 0.02, 1.31 ± 0.02
- CCOC1=CCC(=O)C1=O → CCOC1=C(O)C(=O)C=C1: 4.12 ± 0.02, 0.33 ± 0.02